Calculated reaction path (gas phase, electronic energies; ±3 kJ/mol)

FC1CCCC=C1[SiH2]S → FC1C=CCCC1.[SiH2]=S

Start (Å)
F -0.724 1.780 -0.815
C -0.684 0.912 0.297
C 0.467 1.316 1.192
C 1.791 0.812 0.643
C 1.776 -0.709 0.593
C 0.521 -1.224 -0.046
C -0.596 -0.498 -0.223
Si -2.037 -1.193 -1.164
S -2.049 -0.555 -3.198
H -1.634 1.066 0.811
H 0.290 0.886 2.181
H 0.456 2.400 1.299
H 1.935 1.207 -0.365
H 2.621 1.166 1.253
H 2.634 -1.089 0.038
H 1.861 -1.124 1.604
H 0.540 -2.250 -0.398
H -1.936 -2.662 -1.226
H -3.286 -0.794 -0.483
H -1.863 0.735 -2.882

Saddle point (Å), 206 kJ/mol above the start
F -0.651 2.086 -0.716
C -0.746 1.040 0.205
C 0.343 1.213 1.245
C 1.711 0.943 0.635
C 1.797 -0.496 0.141
C 0.569 -0.918 -0.588
C -0.616 -0.258 -0.555
Si -2.214 -1.404 -0.932
S -2.061 -1.408 -2.954
H -1.734 1.123 0.658
H 0.149 0.520 2.067
H 0.280 2.224 1.644
H 1.866 1.624 -0.203
H 2.501 1.138 1.359
H 2.667 -0.655 -0.498
H 1.921 -1.187 0.984
H 0.627 -1.819 -1.194
H -2.034 -2.649 -0.151
H -3.234 -0.577 -0.254
H -1.059 -0.356 -1.785

Product (Å), 91 kJ/mol from the start
F -0.044 2.659 -0.424
C -0.592 1.437 -0.016
C 0.089 0.994 1.261
C 1.512 0.535 0.974
C 1.501 -0.674 0.045
C 0.552 -0.497 -1.099
C -0.396 0.460 -1.139
Si -1.891 -1.658 -0.728
S -2.384 -2.378 -2.468
H -1.654 1.620 0.146
H -0.493 0.175 1.694
H 0.068 1.821 1.968
H 2.056 1.354 0.502
H 2.032 0.292 1.900
H 2.495 -0.866 -0.361
H 1.221 -1.578 0.595
H 0.649 -1.165 -1.947
H -1.011 -2.333 0.247
H -2.635 -0.607 -0.005
H -0.990 0.596 -2.035

Bond lengths, start to saddle to product (Å; atoms in order): C7-Si8 1.86, 2.00, 2.62; S9-H20 1.34, 1.87, 3.31; C7-H20 3.19, 1.31, 1.08